Computed activation energies (gas phase, no zero-point energy; relative to separate molecules; closed-shell steps only)

From CNN=C=O.OC#CCP
  CNNC(=O)C(=C=O)CP   barrier 37 ± 3 kJ/mol
  CN/N=C(\O)C(=C=O)CP   barrier 70 ± 3 kJ/mol
  CNNC(=O)C(O)=C=CP   barrier 101 ± 3 kJ/mol
  CN/N=C(/O)OC#CCP   barrier 146 ± 3 kJ/mol

From CC1=CC(/N=C/Cl)OC1
  CC1=CO[C@H]2[C@@H]1N2CCl   barrier 213 ± 3 kJ/mol
  CC1C=COC1.N#CCl   barrier 231 ± 3 kJ/mol
  Cc1ccoc1.N=CCl   barrier 248 ± 3 kJ/mol
  C=C(C)CC(=O)/N=C/Cl   barrier 278 ± 3 kJ/mol
  C=C1CO[C@H]2[C@@H]1N2CCl   barrier 284 ± 3 kJ/mol

From C=C(CC)C1(C)CCCC1
  CC[C@]1(C)[C@H]2CC[C@]1(C)C2   barrier 403 ± 2 kJ/mol
  C=C(CC)C(=C)CCCC   barrier 454 ± 2 kJ/mol
  C#CC1(C)CCCC1.CC   barrier 480 ± 2 kJ/mol

From CC(Br)C1C=C1
  Br.C=CC1C=C1   barrier 185 ± 2 kJ/mol
  Br[C@H]1C[C@H]2C[C@H]21   barrier 241 ± 9 kJ/mol
  Br.CC=C1C=C1   barrier 266 ± 2 kJ/mol
  BrCCC1C=C1   barrier 268 ± 2 kJ/mol

From CC1=C(P)C(C)C1
  C=C(C)/C(P)=C/C   barrier 150 ± 2 kJ/mol
  C[C@H]1C[C@]2(C)P[C@H]12   barrier 214 ± 9 kJ/mol
  CCCC(C)=C=P   barrier 318 ± 2 kJ/mol
  C[C@H]1C[C@@H]2C[C@@]21P   barrier 350 ± 9 kJ/mol

From C=c1[nH]nc2c1=NC(=S)C2
  C=c1[n-][nH]c(=C)/c1=N/C#[S+]   barrier 205 ± 9 kJ/mol
  C=C1N=[NH+]C2=C1N=C([S-])C2   barrier 252 ± 3 kJ/mol
  S=C1CC2=NN3CC3C2=N1   barrier 314 ± 9 kJ/mol
  C=C=N.[C-]#[N+]C(=S)CC#N   barrier 359 ± 3 kJ/mol
  C=C=N/N=C1\C=NC(=S)C1   barrier 444 ± 3 kJ/mol
  C=C1N=NC2=C1NC(=S)C2   barrier 484 ± 3 kJ/mol

From FOC1(C#CBr)NS1
  FOC1=C=C(Br)SN1   barrier 203 ± 2 kJ/mol
  BrC#CC1=NS1.OF   barrier 244 ± 2 kJ/mol

From CCO/C=C/S.S=C1N=C(Br)[C]N1
  CCO[C@H]1[C@H](S)[C@]12NC(=S)N=C2Br   barrier -15 ± 4 kJ/mol
  CCO/C=C/SC1NC(=S)N=C1Br   barrier -11 ± 4 kJ/mol
  CCO[C@H](C=S)[C@@]1(S)N=C(Br)[C]N1   barrier 22 ± 4 kJ/mol
  CCO[C@H]1[C@H](S)Sc2[nH+][c-]c(Br)n21   barrier 62 ± 4 kJ/mol
  CCO[C@H]1[C@H](S)[C@@]12N=C(S)N=C2Br   barrier 178 ± 9 kJ/mol